Calculated reactions, lowest barriers found (gas phase, electronic energies; relative to separate molecules; products apart, ions in contact; ±0.5 kcal/mol)

reaction, reaction energy, barrier (kcal/mol)
CC(=O)O.O=C=CC1CO1 >> CC(=O)OC(=O)CC1CO1  -25  13
CC(=O)O.O=C=CC1CO1 >> C=C(O)O/C(O)=C/C1CO1  +14  37
CC(=O)O.O=C=CC1CO1 >> CC(=O)OCC1CO1.[C-]#[O+]  -13  44
CC(=O)O.O=C=CC1CO1 >> CC(O)(O)C(=O)/C=C1\CO1  0  62
BC(N)CC#CC >> CC1=CCC(N)B1  -41  51
BC(N)CC#CC >> BC1CC=C(C)N1  -27  80
CN.CN(C)/C=C/Cl >> C[NH2+]/C=C/N(C)C.[Cl-]  -15  45
CN.CN(C)/C=C/Cl >> CNC(Cl)CN(C)C  -20  53
CN.CN(C)/C=C/Cl >> CN(C)C(CN)CCl  -20  81
C1O[C@@H]2N[C@]3(O2)SN=C3S1 >> N=COCSC1=NSC1=O  -18  27